Calculated relative energies of isomers, kJ/mol (electronic energies, gas phase; best shapes found)

isomer,energy
C=C1C(=O)C(N)/C1=C(/C)N,0
C=C1C(=O)C=C1C(C)(N)N,27 ± 3
C=C1C(=O)CC12CC2(N)N,64 ± 3
C=C=C(C=C=O)C(C)(N)N,71 ± 3

---

isomer,energy
CB(C)N,0
CBNC,74 ± 1
C[BH-]1C[NH2+]1,191 ± 1

---

isomer,energy
C/C=C/CC(=O)C(C)=N,0
C=CCCC(=O)C(C)=N,7 ± 3
C=C[C@H]1CC(=O)[C@]1(C)N,37 ± 3

---

isomer,energy
C=C(C)C#CCNC(C)=O,0
C=C(C)C#CC/N=C(\C)O,53 ± 3
CC(=O)N1CC=C=C(C)C1,60 ± 3
CC(=O)N1CC#CC(C)C1,110 ± 3
CC(=O)N1CC1=C=C(C)C,111 ± 3
CC1=C=C2CNC(C)(C1)O2,188 ± 3

---

isomer,energy
C#CCCC#N,0
C=C1CC1C#N,22 ± 2
[C-]#[N+]/C=C\C=C,25 ± 2
C#C/C=N\C=C,99 ± 2
[C-]#[N+]C(C)C#C,106 ± 2
C#CCC=C=N,116 ± 2
C1=CCC=CN=1,125 ± 2
C=C=CN=C=C,129 ± 2
C=C=CC1=NC1,154 ± 2
C#CC1CC1=N,164 ± 2
C#CCC1C=N1,185 ± 2
C=C=NC1=CC1,213 ± 2
N=C1C#CCC1,247 ± 2

---

isomer,energy
CC1=C(F)C=CC1=O,0
C=C1C(O)=CC=C1F,45 ± 9
CC1=C=C(O)C=C1F,287 ± 9
CC1=C(F)C=C=C1O,294 ± 9
CC1=C(O)C=C=C1F,299 ± 9